Easiest reactions found, calculated (gas phase, electronic energies; relative to separate molecules; products in contact; machine-learned potential, ±3 kJ/mol)

reactant: OCN=C=S.c1ccncc1
product: C=O.N#C[S-].c1cc[nH+]cc1
barrier: 48 kJ/mol
reaction energy: 14 kJ/mol

reactant: C=CCN=C=S.c1ccncc1
product: S=C=NC[C@@H]1C[C@H]2C=C[C@@H]1N=C2
barrier: 125 kJ/mol
reaction energy: -27 kJ/mol

reactant: C=CCN=C=S.c1ccncc1
product: S=C=NC[C@@H]1C[C@H]2C=C[C@@H]1C=N2
barrier: 129 kJ/mol
reaction energy: -28 kJ/mol

reactant: C=CCN=C=S.c1ccncc1
product: S=C=N/C=C/CC1C=CC=CN1
barrier: 157 kJ/mol
reaction energy: 13 kJ/mol

reactant: C=CCN=C=S.c1ccncc1
product: C=C/C=N/C(=S)C1CC=CC=N1
barrier: 248 kJ/mol
reaction energy: 77 kJ/mol

reactant: S=C=NCc1ccco1.c1ccncc1
product: S=C=NC[C@@]12OC=C[C@@H]1[C@H]1C=C[C@@H]2N=C1
barrier: 151 kJ/mol
reaction energy: 30 kJ/mol

reactant: CN=C=S.c1ccncc1
product: C/N=C1/S[C@@H]2C=C[C@H]1C=N2
barrier: 177 kJ/mol
reaction energy: 76 kJ/mol

reactant: CN=C=S.c1ccncc1
product: C/N=C1/S[C@@H]2C=C[C@H]1N=C2
barrier: 182 kJ/mol
reaction energy: 75 kJ/mol

reactant: CN=C=S.c1ccncc1
product: C=NC(=S)C1C=CC=CN1
barrier: 210 kJ/mol
reaction energy: 106 kJ/mol

reactant: CN=C=S.c1ccncc1
product: C/N=C1/SC2C=CN1C=C2
barrier: 217 kJ/mol
reaction energy: 139 kJ/mol

reactant: CN=C=S.c1ccncc1
product: C=NC(=S)C1C=CC=NC1
barrier: 256 kJ/mol
reaction energy: 109 kJ/mol

reactant: CN=C=S.c1ccncc1
product: C=NC(=S)C1C=NC=CC1
barrier: 259 kJ/mol
reaction energy: 112 kJ/mol

reactant: CN=C=S.c1ccncc1
product: C=NC(=S)C1C=CN=CC1
barrier: 259 kJ/mol
reaction energy: 108 kJ/mol

reactant: CN=C=S.c1ccncc1
product: C/N=C1/SN2C=CC1C=C2
barrier: 261 kJ/mol
reaction energy: 167 kJ/mol

reactant: S=C=NCc1ccccc1.c1ccncc1
product: [S-]/C(=N/Cc1ccccc1)[n+]1ccccc1
barrier: 78 kJ/mol
reaction energy: 61 kJ/mol

reactant: S=C=NCc1ccccc1.c1ccncc1
product: S=C=NC[C@]12C=C[C@H](C=C1)[C@@H]1C=CC=N[C@@H]12
barrier: 211 kJ/mol
reaction energy: 126 kJ/mol

reactant: S=C=NCCl.c1cc[nH]c1
product: S=C1[C@@H]2C=C[C@@H](N2)N1CCl
barrier: 107 kJ/mol
reaction energy: 34 kJ/mol

reactant: S=C=NCCl.c1cc[nH]c1
product: S=C(NCCl)n1cccc1
barrier: 166 kJ/mol
reaction energy: -71 kJ/mol

reactant: S=C=NCCl.c1cc[nH]c1
product: S=C(/N=C/Cl)C1C=CNC1
barrier: 196 kJ/mol
reaction energy: 54 kJ/mol

reactant: S=C=NCCl.c1cc[nH]c1
product: ClC/N=C/SC1C=CN=C1
barrier: 271 kJ/mol
reaction energy: 59 kJ/mol